[R]CCl with silane: computed barriers for 15 substituents R (gas phase, electronic energies; relative to separate molecules; closed-shell steps only; lowest routes found; from a machine-learned potential)

R = ethyl: CCCCl.[SiH4] → CCC([SiH3])Cl.[H][H]

barrier, kJ/mol
N#CCCl.[SiH4] → N#CC([SiH3])Cl.[H][H]: 306 ± 1
ClCBr.[SiH4] → [H][H].[SiH3]C(Cl)Br: 310 ± 1
ClCCl.[SiH4] → [H][H].[SiH3]C(Cl)Cl: 314 ± 1
C=CCCl.[SiH4] → C=CC([SiH3])Cl.[H][H]: 316 ± 1
CS(=O)(=O)CCl.[SiH4] → CS(=O)(=O)C([SiH3])Cl.[H][H]: 317 ± 2
SCCl.[SiH4] → [H][H].[SiH3]C(S)Cl: 318 ± 1
COCCCl.[SiH4] → COCC([SiH3])Cl.[H][H]: 323 ± 2
OB(O)CCl.[SiH4] → OB(O)C([SiH3])Cl.[H][H]: 326 ± 2
ClCCCl.[SiH4] → [H][H].[SiH3]C(Cl)CCl: 326 ± 2
CCl.[SiH4] → [H][H].[SiH3]CCl: 332 ± 1
C=CCCCl.[SiH4] → C=CCC([SiH3])Cl.[H][H]: 334 ± 2
CSCCl.[SiH4] → CSC([SiH3])Cl.[H][H]: 337 ± 2
CC(C)(C)CCl.[SiH4] → CC(C)(C)C([SiH3])Cl.[H][H]: 338 ± 2
FCCl.[SiH4] → FC([SiH3])Cl.[H][H]: 341 ± 1
CCCCl.[SiH4] → CCC([SiH3])Cl.[H][H]: 346 ± 2